Easiest computed reactions found for COC(=O)OCCl, by partner (electronic energies, gas phase; relative to the pair in contact; products in contact; machine-learned potential, ±0.6 kcal/mol)

| partner | products | barrier (kcal/mol) | reaction energy (kcal/mol) |
|---|---|---|---|
| cyanomethanide | C=O.COC(=O)CC#N.[Cl-] | 0.5 | -45.7 |
| methanethiolate | COC([O-])(OCCl)SC | 3.9 | 1.5 |
| methoxide | CO.COC(=O)O[CH-]Cl | 2.1 | 0.2 |
| hydroxide | COC(=O)O[CH-]Cl.O | 1.4 | -2.6 |
| methoxymethyl cation | COC(O)(/C=[O+]/C)OCCl | 50.3 | 10.2 |